Calculated reactions, lowest barriers found (gas phase, electronic energies; relative to separate molecules; machine-learned potential, ±0.7 kcal/mol)

Reactant: C=CC(=C)C.N#CC1CO1
Product: CC1=CCN=C(C2CO2)C1
Reaction energy: -28.6 kcal/mol
Barrier: 26.9 kcal/mol

Reactant: C=CC(=C)C.N#CC1CO1
Product: C=CC(=C)CC(=N)C1CO1
Reaction energy: -10.5 kcal/mol
Barrier: 34.2 kcal/mol

Reactant: C=CC(=C)C.N#CC1CO1
Product: C=CC(=C)C/N=C/C1CO1
Reaction energy: -3.0 kcal/mol
Barrier: 46.4 kcal/mol

Reactant: C=CC(=C)C.N#CC1CO1
Product: C=C(C)CCN=C=C1CO1
Reaction energy: 23.9 kcal/mol
Barrier: 52.9 kcal/mol

Reactant: C=CC(=C)C.N#CC1CO1
Product: CC(C)=CC[C@H]1O[C@H]1C#N
Reaction energy: -26.5 kcal/mol
Barrier: 54.0 kcal/mol

Reactant: C=CC(=C)C.N#CC1CO1
Product: C=CC(C)CN=C=C1CO1
Reaction energy: 25.3 kcal/mol
Barrier: 54.6 kcal/mol

Reactant: C=CC(=C)C.CC(=O)CC1CO1
Product: CC1=CC[C@](C)(C[C@@H]2CO2)OC1
Reaction energy: -21.6 kcal/mol
Barrier: 32.7 kcal/mol

Reactant: C=CC(=C)C.CC(=O)CC1CO1
Product: C=CC(=C)C[C@](C)(O)C[C@H]1CO1
Reaction energy: -10.4 kcal/mol
Barrier: 34.1 kcal/mol

Reactant: C=CC(=C)C.CC(=O)CC1CO1
Product: C=C[C@H](C)CO/C(C)=C\[C@@H]1CO1
Reaction energy: 2.0 kcal/mol
Barrier: 46.0 kcal/mol

Reactant: C=CC(=C)C.FC1CO1
Product: CC(C)=CCC1(F)CO1
Reaction energy: -27.2 kcal/mol
Barrier: 54.8 kcal/mol

Reactant: C=CC(=C)C.FC1CO1
Product: C/C=C(/C)C[C@H]1O[C@H]1F
Reaction energy: -24.9 kcal/mol
Barrier: 55.9 kcal/mol

Reactant: C=CC(=C)C.FC1CO1
Product: CC(C)=CC[C@H]1O[C@@H]1F
Reaction energy: -25.0 kcal/mol
Barrier: 56.0 kcal/mol